Computed reactions and their energies (electronic energies, gas phase; relative to separate molecules; products apart, ions in contact; closed-shell steps only)

Start: C[C@H]1[C@@H](O)[C@H]1[C@H](C)O
→ C/C(O)=C\C(C)CO: energy change -12.1 ± 0.3 kcal/mol
→ CC[C@@H](C=O)[C@H](C)O: energy change -19.5 ± 0.3 kcal/mol
→ C.C[C@H]1[C@@H](O)[C@H]1C=O: energy change 6.7 ± 0.3 kcal/mol  (loss of methane)

* * *

Start: C#C[C@H](Cl)[C@H](C)Cl
→ CC(Cl)C=C=CCl: energy change -0.8 ± 0.5 kcal/mol  ([1,3] shift of a group)
→ C#C/C(Cl)=C\C.Cl: energy change 15.1 ± 0.5 kcal/mol  (loss of hydrogen chloride)
→ C#C/C=C(\C)Cl.Cl: energy change 11.4 ± 0.5 kcal/mol  (loss of hydrogen chloride)
→ C=C=CCl.C=CCl: energy change 27.8 ± 0.5 kcal/mol
→ C#CC(Cl)C=C.Cl: energy change 21.8 ± 0.5 kcal/mol  (loss of hydrogen chloride)
→ C#CC(C)C(Cl)Cl: energy change 1.4 ± 0.5 kcal/mol

* * *

Start: CC1=CC(Cl)CC(=S)S1
→ CC1=C[CH-]CC2(Cl)S[S+]12: energy change 29.6 ± 0.6 kcal/mol
→ CC1=[S+]C([S-])CC(Cl)=C1: energy change 37.3 ± 2.1 kcal/mol  (hydrogen shift)
→ CC1=[S+]C([S-])=CC(Cl)C1: energy change 32.3 ± 0.6 kcal/mol  (hydrogen shift)
→ C/C(S)=C/C(Cl)C=C=S: energy change 30.8 ± 0.6 kcal/mol
→ C/C([S-])=C/C(Cl)CC#[S+]: energy change 68.9 ± 2.1 kcal/mol  (ring opening)
→ C=C=S.CC(=S)/C=C\Cl: energy change 52.7 ± 0.6 kcal/mol  (retro-[4+2] cycloaddition)

* * *

Start: CCO/C=C(\NN)C(C)C
→ C=C.CC(C)C(C=O)NN: energy change 12.7 ± 0.7 kcal/mol  (loss of ethylene)
→ CCC(O)/C(=N/N)C(C)C: energy change -20.5 ± 0.7 kcal/mol

* * *

Start: C=C1C[C@H](F)[Si@H]([SiH3])C1(C)C
→ C=C1CC[Si](F)([SiH3])C1(C)C: energy change -55.5 ± 0.7 kcal/mol
→ CC(C)=C(C)CC(F)[SiH]=[SiH2]: energy change 37.5 ± 0.7 kcal/mol
→ C=C1C=C[SiH]([SiH3])C1(C)C.F: energy change 2.5 ± 0.7 kcal/mol  (loss of hydrogen fluoride)
→ CC1(C)[C@]2(C)C[C@H](F)[Si@]12[SiH3]: energy change 23.3 ± 0.7 kcal/mol
→ C=C(CCF)C(C)(C)[SiH]=[SiH2]: energy change 36.9 ± 0.7 kcal/mol

* * *

Start: COCOCOC.[CH2-][S+](C)C
→ CC[S+](C)C.COCOC[O-]: energy change -14.3 ± 0.8 kcal/mol  (substitution at carbon)

* * *

Start: C#C/C=C/C(C)=C(/O)NN
→ C#CC/C=C(C)\C(O)=N\N: energy change -7.4 ± 0.7 kcal/mol  ([1,5] hydrogen shift)

* * *

Start: C[P+](C)(CN)C1=CCC1
→ C=CC(=C)[P+](C)(C)CN: energy change -5.1 ± 0.6 kcal/mol  (ring opening)